Calculated barriers (gas phase, no zero-point energy; closed-shell steps only; machine-learned potential)

From CC(CS)C(=O)C#CN
→ C[C@@H]1CS[C@]1(O)C#CN: barrier 179 ± 3 kJ/mol
→ CC(CS)C(O)=C=C=N: barrier 194 ± 3 kJ/mol
→ C=CCS.NC=C=C=O: barrier 218 ± 3 kJ/mol
→ CC1CSC(N)=CC1=O: barrier 238 ± 9 kJ/mol
→ C=S.CCC(=O)C#CN: barrier 351 ± 3 kJ/mol
From COC#CC(C)(Cl)COO
→ COC#C/C(C)=C/OO.Cl: barrier 200 ± 3 kJ/mol
→ C=C(C#COC)COO.Cl: barrier 201 ± 3 kJ/mol
From C[C@@]12O[C@@H]1C(=O)C[C@H]2F
→ C[C@]12C=CC(=O)[C@H]1O2.F: barrier 248 ± 3 kJ/mol
→ C=C1[C@H](O)C(=O)C[C@H]1F: barrier 274 ± 3 kJ/mol
→ C[C@@]1(F)[C@@H]2CC(=O)[C@H]1O2: barrier 291 ± 3 kJ/mol
→ CC1=C(F)CC(=O)C1O: barrier 291 ± 3 kJ/mol
→ C[C@@]12O[C@@H]1C(O)=C[C@H]2F: barrier 309 ± 3 kJ/mol
→ C[C@@]12OC1=C(O)C[C@H]2F: barrier 340 ± 3 kJ/mol
→ C=C1OC=C(O)CC1F: barrier 344 ± 3 kJ/mol